Isomers by computed energy, kcal/mol (electronic energies, gas phase; best shapes found; ±0.6 kcal/mol)

CC1C(=N)N(C)OC1=O < CNOC(=O)C(C)C#N < CNO/C(O)=C(/C)C#N < CNOC(=O)C(C)=C=N < CNOC(=O)C1(C)C=N1
0, 7, 21, 25, 45

CSC(C=S)[SiH2]Cl < CSC1(Cl)CS[SiH2]1 < CS[SiH2]C(Cl)C=S < CSC([SiH3])(Cl)C=S < CS[C@]1(Cl)[SiH2][C@H]1S
0, 11, 15, 38, 49

C/C(N)=C(\N)OC(N)=O < C[C@]1(N)C(=N)O[C@]1(N)O < CC(N)(O[C]N)C(N)=O < CC(=N)[C@]1(N)O[C@]1(N)O < C/C(N)=C1\NC(N)(O)O1
0, 15, 26, 28, 29

C/N=C/C(=O)CONC < C=NOC/C(O)=C\NC < C/N=C/C1(O)CON1C
0, 3, 6